[R]C=CC=C with hydrogen chloride (addition): calculated barriers for 6 substituents R (electronic energies, gas phase; relative to separate molecules; lowest routes found)

R = 4-methoxyphenyl: C=C/C=C/c1ccc(OC)cc1.Cl → C/C=C\C(Cl)c1ccc(OC)cc1

barrier, kcal/mol
C=C/C=C/P(C)C.Cl → C/C=C\C(Cl)P(C)C: 23.6 ± 0.6
C=C/C=C/B(O)O.Cl → C/C=C\C(Cl)B(O)O: 26.1 ± 0.6
C=C/C=C/c1ccncc1.Cl → C/C=C\C(Cl)c1ccncc1: 27.6 ± 0.8
C=CC=C.Cl → C/C=C\CCl: 30.4 ± 0.4
C=C/C=C/c1ccc(OC)cc1.Cl → C/C=C\C(Cl)c1ccc(OC)cc1: 22.7 ± 0.9
C=C/C=C/C1CC1.Cl → C/C=C\C(Cl)C1CC1: 25.4 ± 0.6